Computed reactions, easiest found (gas phase, no zero-point energy; relative to separate molecules; products apart, ions in contact; closed-shell steps only)

reactant: NC(O)O/C(Br)=C1/BO1
product: NC=O.O=C=C(Br)BO
barrier: 8.3 ± 0.7 kcal/mol
reaction energy: -54.6 ± 0.6 kcal/mol

reactant: NC(O)O/C(Br)=C1/BO1
product: N=CO.O=C=C(Br)BO
barrier: 11.9 ± 0.7 kcal/mol
reaction energy: -43.8 ± 0.6 kcal/mol

reactant: NC(O)O/C(Br)=C1/BO1
product: NC=O.O=C(Br)C1BO1
barrier: 14.4 ± 0.6 kcal/mol
reaction energy: -28.2 ± 0.6 kcal/mol

reactant: NC(O)O/C(Br)=C1/BO1
product: NC=O.O/C(Br)=C1/BO1
barrier: 18.9 ± 0.6 kcal/mol
reaction energy: -1.6 ± 0.6 kcal/mol

reactant: NC(O)O/C(Br)=C1/BO1
product: OBC1=C(Br)OC(O)N1
barrier: 27.8 ± 0.6 kcal/mol
reaction energy: -53.3 ± 0.6 kcal/mol


reactant: C[N+](=O)/C=C(\N)[O-]
product: C/[N+](O)=C/C(=N)[O-]
barrier: 44.4 ± 0.5 kcal/mol
reaction energy: 42.9 ± 0.5 kcal/mol

reactant: C[N+](=O)/C=C(\N)[O-]
product: C/[N+]([O-])=C/C(=N)O
barrier: 47.7 ± 0.5 kcal/mol
reaction energy: 13.2 ± 0.5 kcal/mol

reactant: C[N+](=O)/C=C(\N)[O-]
product: N=C=O.[CH]N(C)O
barrier: 50.5 ± 0.5 kcal/mol
reaction energy: 52.0 ± 0.5 kcal/mol

reactant: C[N+](=O)/C=C(\N)[O-]
product: C=[N+](O)/C=C(\N)[O-]
barrier: 59.1 ± 0.5 kcal/mol
reaction energy: 33.0 ± 0.5 kcal/mol

reactant: C[N+](=O)/C=C(\N)[O-]
product: [CH]N(C)OC(N)=O
barrier: 59.2 ± 0.5 kcal/mol
reaction energy: 37.3 ± 0.5 kcal/mol

reactant: C[N+](=O)/C=C(\N)[O-]
product: CO/N=C\C(N)=O
barrier: 74.8 ± 0.5 kcal/mol
reaction energy: 4.2 ± 0.5 kcal/mol


reactant: CC(=O)CCC(=O)O[O-]
product: C/C([O-])=C/CC(=O)OO
barrier: 6.4 ± 0.4 kcal/mol
reaction energy: 1.5 ± 0.4 kcal/mol

reactant: CC(=O)CCC(=O)O[O-]
product: C/C([O-])=C\CC(=O)OO
barrier: 8.0 ± 0.4 kcal/mol
reaction energy: 5.9 ± 0.4 kcal/mol

reactant: CC(=O)CCC(=O)O[O-]
product: CC(=O)CCC1([O-])OO1
barrier: 18.5 ± 0.4 kcal/mol
reaction energy: 4.7 ± 0.4 kcal/mol

reactant: CC(=O)CCC(=O)O[O-]
product: C[C-]=O.O=C1CCOO1
barrier: 60.1 ± 0.4 kcal/mol
reaction energy: 46.1 ± 0.4 kcal/mol

reactant: CC(=O)CCC(=O)O[O-]
product: CC(=O)C(O)CC(=O)[O-]
barrier: 62.3 ± 2.0 kcal/mol
reaction energy: -77.4 ± 0.4 kcal/mol


reactant: C=C1CB1C.CC(C)CSN
product: C=C(C)B(C)CC(C)CSN
barrier: 19.1 ± 0.8 kcal/mol
reaction energy: -49.9 ± 0.8 kcal/mol


reactant: C#N.N#CCB(O)O
product: C=C=N.[C-]#[N+]B(O)O
barrier: 41.2 ± 0.6 kcal/mol
reaction energy: 25.0 ± 0.6 kcal/mol

reactant: C#N.N#CCB(O)O
product: N=CN=C=CB(O)O
barrier: 44.7 ± 0.6 kcal/mol
reaction energy: 12.6 ± 0.6 kcal/mol

reactant: C#N.N#CCB(O)O
product: N#CCB(O)OC=N
barrier: 52.2 ± 0.6 kcal/mol
reaction energy: -7.8 ± 0.6 kcal/mol


reactant: C=C=C(Br)PS
product: C=CC(Br)=[PH]=S
barrier: 30.3 ± 0.4 kcal/mol
reaction energy: -9.4 ± 0.5 kcal/mol

reactant: C=C=C(Br)PS
product: C=C/C(Br)=P/S
barrier: 38.5 ± 0.4 kcal/mol
reaction energy: -19.1 ± 0.4 kcal/mol

reactant: C=C=C(Br)PS
product: Br.C=C=C=PS
barrier: 50.9 ± 2.0 kcal/mol
reaction energy: 16.2 ± 0.5 kcal/mol


reactant: N#CCC(F)F.NN
product: N=C(CC(F)F)NN
barrier: 49.1 ± 0.6 kcal/mol
reaction energy: -18.3 ± 0.6 kcal/mol


reactant: C=CC(O)=C=C(CN)CF
product: C=CC(=O)/C=C(/CN)CF
barrier: 47.4 ± 0.7 kcal/mol
reaction energy: -23.6 ± 0.7 kcal/mol

reactant: C=CC(O)=C=C(CN)CF
product: CC1C(O)=C1/C(=C\N)CF
barrier: 52.6 ± 0.8 kcal/mol
reaction energy: 8.3 ± 0.7 kcal/mol

reactant: C=CC(O)=C=C(CN)CF
product: CC1C(=O)/C1=C(/CN)CF
barrier: 57.7 ± 0.7 kcal/mol
reaction energy: 7.8 ± 0.7 kcal/mol

reactant: C=CC(O)=C=C(CN)CF
product: C=C/C(O)=C\C(=C\N)CF
barrier: 60.1 ± 0.7 kcal/mol
reaction energy: -19.5 ± 0.7 kcal/mol

reactant: C=CC(O)=C=C(CN)CF
product: NCC#C/C(O)=C\CCF
barrier: 79.2 ± 0.7 kcal/mol
reaction energy: -0.9 ± 0.7 kcal/mol